Calculated reactions, lowest barriers found (gas phase, electronic energies; products apart; closed-shell steps only; machine-learned potential)

Reactions of C=C(C)c1cc([N+](=O)[O-])n[nH]1
  C=C(C)c1cc(ON=O)n[nH]1   Ea = 65.5 ± 0.8 kcal/mol   energy change -1.4 ± 0.8 kcal/mol
  C=C(C)C1=CC1(N=N)[N+](=O)[O-]   Ea = 104.2 ± 2.1 kcal/mol   energy change 72.0 ± 0.8 kcal/mol
  C=C(C)[C@]12NN=C(N=O)[C@H]1O2   Ea = 145.2 ± 2.1 kcal/mol   energy change 29.2 ± 0.9 kcal/mol


Reactions of C#CCc1cc(OC)[nH]n1
  C#CCc1cc(OC)n[nH]1   Ea = 49.2 ± 0.7 kcal/mol   energy change -2.5 ± 0.7 kcal/mol
  C#CCC1=CC(OC)N=N1   Ea = 58.2 ± 0.7 kcal/mol   energy change 32.2 ± 0.7 kcal/mol


Reactions of c1cc(C2CO2)[nH]n1
  OC/C=C1/C=CN=N1   Ea = 46.2 ± 2.1 kcal/mol   energy change 9.7 ± 0.6 kcal/mol
  c1cc(C2CO2)n[nH]1   Ea = 50.6 ± 0.6 kcal/mol   energy change -0.1 ± 0.6 kcal/mol
  O=CCc1ccn[nH]1   Ea = 52.1 ± 2.1 kcal/mol   energy change -22.4 ± 0.6 kcal/mol
  C1=C[C@H]([C@@H]2CO2)N=N1   Ea = 57.2 ± 0.6 kcal/mol   energy change 29.8 ± 0.6 kcal/mol
  CC(=O)c1ccn[nH]1   Ea = 67.1 ± 2.1 kcal/mol   energy change -31.9 ± 0.6 kcal/mol
  O=C/C=C1\CC=NN1   Ea = 84.6 ± 2.1 kcal/mol   energy change -6.0 ± 0.6 kcal/mol


Reactions of Nc1ccc(-c2ccn[nH]2)cc1
  N=C1C=CC(c2ccn[nH]2)=CC1   Ea = 81.7 ± 0.8 kcal/mol   energy change 28.0 ± 0.8 kcal/mol


Reactions of Nc1cc(-c2ccccc2)[nH]n1
  N=C1CC(c2ccccc2)=[NH+][N-]1   Ea = 91.3 ± 0.8 kcal/mol   energy change 33.0 ± 0.8 kcal/mol


Reactions of CCc1ccn[nH]1
  CCc1cc[nH]n1   Ea = 49.5 ± 0.5 kcal/mol   energy change -0.4 ± 0.5 kcal/mol
  CCC1C=CN=N1   Ea = 53.8 ± 0.5 kcal/mol   energy change 28.0 ± 0.5 kcal/mol
  CCC(=N)C=C=N   Ea = 90.0 ± 0.5 kcal/mol   energy change 23.9 ± 0.5 kcal/mol


Reactions of FC(F)c1cc[nH]n1
  FC(F)c1ccn[nH]1   Ea = 52.5 ± 0.6 kcal/mol   energy change 2.0 ± 0.6 kcal/mol
  FC(F)C1=CCN=N1   Ea = 56.1 ± 0.6 kcal/mol   energy change 28.9 ± 0.6 kcal/mol
  FC(F)C1=N[NH2+][C-]=C1   Ea = 90.9 ± 0.6 kcal/mol   energy change 72.9 ± 0.6 kcal/mol


Reactions of Cc1cc(C=O)[nH]n1
  CC1=C/C(=C/O)N=N1   Ea = 34.2 ± 0.6 kcal/mol   energy change 23.6 ± 0.6 kcal/mol
  Cc1cc(C=O)n[nH]1   Ea = 52.1 ± 0.6 kcal/mol   energy change 0.1 ± 0.6 kcal/mol
  CC1=CC(C=O)N=N1   Ea = 58.1 ± 0.6 kcal/mol   energy change 32.6 ± 0.6 kcal/mol
  C=C1C=C(C=O)NN1   Ea = 86.3 ± 0.6 kcal/mol   energy change 34.9 ± 0.6 kcal/mol
  Cc1cc[nH]n1.[C-]#[O+]   Ea = 93.0 ± 0.6 kcal/mol   energy change 4.4 ± 0.6 kcal/mol